[R]C=CC=C with water (addition): calculated barriers against R (gas phase, electronic energies; relative to separate molecules; closed-shell steps only; lowest routes found; machine-learned potential, ±0.4 kcal/mol)

R = allyl: C=C/C=C/CC=C.O → C=CCC/C=C\CO

| R | barrier relative to R = H (kcal/mol) | reaction energy (kcal/mol) |
|---|---|---|
| trifluoromethyl | -4.6 | -8.8 |
| H | 0.0 | -8.3 |
| 4-fluorophenyl | +2.0 | -2.6 |
| allyl | +2.8 | -5.8 |
| cyclobutyl | +2.9 | -5.0 |
(R = H: 56.6 kcal/mol)